Loss of methane: 10 computed examples (electronic energies, gas phase; products apart; closed-shell steps only)

reaction energy in kcal/mol
CC(C)(C)c1ncccc1C(F)F → C.CC(C)=c1ncccc1=C(F)F: 41.8 ± 0.9
CC(=O)c1cccnc1CO → C.O=C=c1cccn/c1=C/O: 45.5 ± 0.8
CC(=O)/C(=C(\O)F)C(O)S → C.O=C=C(C(=O)F)C(O)S: 14.0 ± 0.7
CCP(C)NC → C.C/C=P/NC: 20.4 ± 0.4
C[C@@H]1OCC2=C1[C@H](F)SC2 → C.FC1SCc2cocc21: 6.5 ± 0.7
C/C(S)=C(\C)Cl → C.CC(Cl)=C=S: 27.4 ± 0.4
C/C(C(=O)F)=C(/C#N)C(C)C → C.C=C(C(=O)F)/C(C#N)=C\C: 20.9 ± 0.8
CC1=NC[C@@H](C(C)(C)P)[C@H]1Br → C.CC(=P)[C@@H]1CN=C(C)[C@@H]1Br: 15.2 ± 0.8
CC(=O)Nc1cccnc1OO → C.O=C=Nc1cccnc1OO: 17.0 ± 0.8
CC(=N)/C(C)=C(\O)F → C.C/C(C#N)=C(/O)F: 15.7 ± 0.6